Calculated start, saddle point and product (electronic energies, gas phase; from a machine-learned potential, ±3 kJ/mol)

CC[C@H]1[BH2-]OC(=[SH+])[C@@H]1C → CC[C@H]1[BH2-][OH+]C(=S)[C@@H]1C ([1,3] hydrogen shift)

Start (Å)
B -0.99 0.93 1.10
C -0.87 -0.46 0.27
C -0.16 -1.59 1.02
C 1.26 -1.24 1.48
C -0.11 -0.06 -1.01
C -1.04 0.44 -2.12
C 0.72 1.10 -0.55
O 0.37 1.69 0.48
S 2.10 1.60 -1.46
H -1.88 1.67 0.76
H -0.80 0.89 2.28
H -1.86 -0.82 -0.03
H -0.12 -2.49 0.39
H -0.75 -1.85 1.90
H 1.92 -1.04 0.63
H 1.26 -0.36 2.12
H 1.70 -2.07 2.03
H 0.54 -0.85 -1.40
H -0.49 0.83 -2.97
H -1.65 -0.40 -2.46
H -1.70 1.21 -1.74
H 2.39 2.64 -0.67

Saddle point (Å), 153 kJ/mol above the start
B -0.91 1.00 1.06
C -0.82 -0.41 0.27
C -0.12 -1.53 1.05
C 1.32 -1.22 1.44
C -0.11 -0.11 -1.06
C -1.07 0.38 -2.15
C 0.82 1.00 -0.74
O 0.52 1.67 0.33
S 2.17 1.70 -1.44
H -1.76 1.77 0.70
H -0.67 1.00 2.24
H -1.83 -0.75 0.03
H -0.13 -2.45 0.45
H -0.69 -1.73 1.95
H 1.96 -1.07 0.56
H 1.38 -0.33 2.06
H 1.76 -2.05 2.00
H 0.46 -0.95 -1.45
H -0.54 0.69 -3.05
H -1.75 -0.43 -2.41
H -1.66 1.22 -1.78
H 1.53 2.37 -0.02

Product (Å), 49 kJ/mol from the start
B -0.92 0.99 1.05
C -0.80 -0.40 0.26
C -0.09 -1.52 1.03
C 1.35 -1.21 1.43
C -0.08 -0.08 -1.07
C -1.06 0.40 -2.16
C 0.91 1.01 -0.82
O 0.53 1.65 0.33
S 2.19 1.49 -1.68
H -1.75 1.77 0.68
H -0.66 1.01 2.22
H -1.80 -0.75 0.00
H -0.10 -2.44 0.43
H -0.67 -1.73 1.93
H 1.98 -1.05 0.56
H 1.39 -0.32 2.06
H 1.78 -2.04 1.99
H 0.47 -0.94 -1.46
H -0.52 0.70 -3.06
H -1.74 -0.41 -2.41
H -1.65 1.24 -1.79
H 1.08 2.43 0.52

Bond lengths, start to saddle to product (Å; atoms in order): S9-H22 1.34, 1.70, 2.63; O8-H22 2.52, 1.28, 0.97